Calculated start, saddle point and product (electronic energies, gas phase; machine-learned potential, ±0.8 kcal/mol)

CC1(/C(O)=C\Cl)N=COC1=S → C[C@@]12N=CO[C@]1(S)O/C2=C/Cl

17
reactant, positions in Å
C 0.096 -0.847 1.365
C 0.147 0.085 0.149
C -1.052 -0.156 -0.766
O -0.839 -0.712 -1.990
C -2.317 0.149 -0.464
Cl -2.849 0.903 0.984
N 0.185 1.485 0.601
C 1.317 1.924 0.274
O 2.178 1.061 -0.394
C 1.500 -0.099 -0.540
S 2.136 -1.401 -1.257
H -0.817 -0.657 1.923
H 0.115 -1.880 1.023
H 0.956 -0.669 2.009
H -0.009 -1.213 -1.978
H -3.100 -0.078 -1.170
H 1.721 2.908 0.447

17
transition state, 47 kcal/mol above the reactant
C 0.172 -0.580 1.656
C 0.074 0.188 0.361
C -1.014 -0.106 -0.621
O -0.285 -0.153 -1.803
C -2.326 -0.286 -0.550
Cl -3.186 -0.188 0.937
N 0.210 1.641 0.582
C 1.212 2.006 -0.085
O 1.892 1.037 -0.836
C 1.170 -0.083 -0.702
S 1.778 -1.617 -1.207
H -0.638 -0.288 2.317
H 0.114 -1.648 1.454
H 1.122 -0.361 2.140
H 0.359 -1.274 -1.852
H -2.925 -0.482 -1.425
H 1.638 2.993 -0.155

17
product, 10 kcal/mol relative to the reactant
C 0.067 -0.758 1.553
C 0.044 0.186 0.387
C -1.068 0.104 -0.623
O -0.221 -0.035 -1.720
C -2.392 0.115 -0.654
Cl -3.303 0.289 0.796
N 0.341 1.572 0.767
C 1.230 1.976 -0.039
O 1.706 1.128 -1.006
C 0.937 -0.043 -0.873
S 2.035 -1.420 -1.150
H -0.696 -0.467 2.272
H -0.129 -1.778 1.227
H 1.042 -0.723 2.037
H 1.053 -2.329 -1.150
H -2.957 0.031 -1.567
H 1.683 2.954 -0.043

Changing bonds at start, saddle and product (Å; atoms numbered as listed): O4–H15 0.97, 1.29, 2.68; O4–C10 2.82, 1.83, 1.44; S11–H15 2.27, 1.60, 1.34